Easiest reactions found, calculated (gas phase, no zero-point energy; relative to the pair in contact; products in contact; ±0.02 eV)

product, barrier, reaction energy (eV)

Start: F.FC(F)C1=[C-]C1
FC(F)C1=CC1.[F-]	0.33	0.22
FC/C=[C-]/C(F)F	1.32	-0.28
C=CC=C(F)F.[F-]	1.56	-1.02

* * *

Start: COCOC/N=C(/C)[O-].OO
COCOCNC(C)([O-])OO	1.14	0.64

* * *

Start: FC(F)(F)[CH-]Br.N
NCC(F)(F)F.[Br-]	1.13	-2.49